Isomers, calculated energies in kcal/mol (electronic energies, gas phase; best shapes found; from a machine-learned potential, ±0.5 kcal/mol)

C=C/N=C(/C)Cl ≈ CC(=N)/C=C/Cl < CC1=NCC1Cl < CC1=NC1CCl < CC#[N+][CH-]CCl
0, 0, 10, 21, 36

ClCc1ccc(Cl)[nH]1 < ClCC1C=CC(Cl)=N1 < ClCC1=NC(Cl)C=C1
0, 11, 14

OC1CCCCCC1 < C=CCCCC(C)O < C[C@H](O)[C@@H]1CC[C@H]1C < C[C@H]1C[C@@H]1C[C@H](C)O
0, 15, 16, 19

CC(CNC=O)C(O)=S < O=C(S)C1CNCOC1 < OC(=S)C1CNCOC1 < C=NCC(CO)C(O)=S ≈ C=C(CNCO)C(O)=S
0, 18, 19, 31, 31

CCC1(CCl)CC(=O)CO1 < C/C=C(/CCl)CC(=O)CO < C[C@H]1O[C@@H](CO)C/C1=C/Cl < C[C@H]1O[C@@H](CO)C/C1=C\Cl < C/C=C(/CCl)C/C(O)=C\O < C=C[C@]1(CCl)C[C@@H](CO)O1
0, 9, 12, 13, 22, 31

C=CC(=S)C(C)Cl < C=C1S[C@H]1[C@@H](C)Cl < C=C=C(S)C(C)Cl < CC(Cl)C#CCS < CC1=C(C(C)Cl)S1
0, 7, 15, 19, 25

CC1NC=NC1(C)C ≈ CC1(C)CCNC=N1 < C=CC(C)(C)/N=C/N < C=CC(C)(C)NC=N
0, 0, 17, 18

F/C=C1/PC1F < FC(F)=C=CP < FC=C=C(F)P < FC#CC(F)P < F[C]/C(F)=C\P
0, 5, 8, 23, 41

C=C(C)c1ccc[nH]1 < CC(C)=C1C=CC=N1 < C=C(C)C1=NCC=C1 < C=C(C)C1C=CC=N1 < CC1=C2NC=CC2C1
0, 8, 13, 20, 47

O=Cc1ccc[nH]1 < O/C=C1/C=CC=N1 < O=CC1=NCC=C1 < O=CC1C=CC=N1 < C=C=CC(=N)C=O < O=CC1[C]NC=C1
0, 16, 21, 25, 50, 60